[R]C1CO1 with hydroxide (hydrogen transfer between molecules): calculated barriers against R (electronic energies, gas phase; relative to the pair in contact; products in contact; lowest routes found)

R = 4-cyanophenyl: N#Cc1ccc(C2CO2)cc1.[OH-] → N#Cc1ccc([C-]2CO2)cc1.O

| R | barrier (eV) | reaction energy (eV) |
|---|---|---|
| allyl | 0.43 ± 0.01 | 0.41 ± 0.01 |
| trifluoromethoxy | 0.07 ± 0.03 | -0.27 ± 0.03 |
| fluoro | 0.15 ± 0.02 | 0.04 ± 0.02 |
| aminomethyl | 0.90 ± 0.02 | 0.69 ± 0.02 |
| methoxy | 0.37 ± 0.01 | 0.32 ± 0.01 |
| methylsulfinyl | 0.16 ± 0.02 | -0.09 ± 0.02 |
| 4-cyanophenyl | 0.31 ± 0.04 | 0.05 ± 0.04 |